Calculated relative energies of isomers, kcal/mol (gas phase, electronic energies; best shapes found; from a machine-learned potential, ±0.7 kcal/mol)

isomer,energy
N/C=C1\C(CO)CCC1(Cl)Cl,0.0
NC[C@@]1(Cl)C(Cl)=CC[C@H]1CO,0.4
NC[C@@]12OC[C@@H]1CCC2(Cl)Cl,9.0
C=CCCC(Cl)(Cl)C(=O)CN,12.5

isomer,energy
CC(=O)NSC/C=C/S,0.0
C[C@@]1(O)NSC[C@@H]1C=S,6.9
CC1=NSCCC(S)O1,7.7
C[C@@]12NSC[C@@H]1[C@@H](S)O2,12.2